[1,3] hydrogen shift, calculated (electronic energies, gas phase; closed-shell steps only; machine-learned potential)

(barrier, reaction energy; kcal/mol)
CC(C)NC(=O)NC(N)=O>>CC(C)NC(=O)NC(=N)O  58.9 ± 0.7  17.7 ± 0.7
CCNC(=O)NOC(F)(F)F>>CC/N=C(/O)NOC(F)(F)F  53.4 ± 0.8  19.9 ± 0.8
N#CCNC(N)=O>>N#CC/N=C(\N)O  47.5 ± 0.5  12.3 ± 0.5
CC(C)(C)NC(=O)NCF>>CC(C)(C)/N=C(/O)NCF  47.6 ± 0.7  18.8 ± 0.7
O=C(NCF)NC1CO1>>O/C(=N/C1CO1)NCF  46.1 ± 0.6  12.1 ± 0.6
CONC(=O)NN(C)C>>CO/N=C(/O)NN(C)C  45.5 ± 0.6  8.5 ± 0.6
Cc1ccc(NC(N)=O)cc1>>Cc1ccc(/N=C(\N)O)cc1  42.8 ± 0.8  11.7 ± 0.8
C/N=C(/O)C(C)C>>CNC(=O)C(C)C  30.9 ± 0.5  -14.4 ± 0.5
CN(C)NC(=O)NCCO>>CN(C)N/C(O)=N\CCO  48.6 ± 0.7  17.2 ± 0.7
NC1=C=CN=C1>>NC1=C=NC=C1  70.9 ± 2.0  -1.0 ± 2.0
C=CCNC(N)=O>>C=CC[NH2+]C(=N)[O-]  50.0 ± 0.5  31.2 ± 0.5
CCPC1(C=N)NCN1>>CCPC1([C-]=N)NC[NH2+]1  62.2 ± 0.7  57.2 ± 0.7
NC(=O)NO>>N=C([O-])[NH2+]O  50.5 ± 0.4  25.1 ± 0.3
CS(=O)NC(=O)NC(C)(C)C>>CS(=O)/N=C(/O)NC(C)(C)C  37.7 ± 0.8  5.1 ± 0.8
O=C(NB(O)O)Nc1ccc(C(F)(F)F)cc1>>OB(O)/N=C(/O)Nc1ccc(C(F)(F)F)cc1  56.7 ± 1.2  20.6 ± 1.2
O=C(NCCl)Nc1ccncc1>>[O-]/C(=N\CCl)[NH2+]c1ccncc1  52.9 ± 0.8  38.3 ± 0.8
N#CNC(=O)NCN>>N#CN/C(O)=N\CN  50.5 ± 0.6  17.5 ± 0.6
CSCS(C)=O>>CS[CH-][S+](C)O  46.7 ± 0.4  24.2 ± 0.4
C=C(O)C(C)=C=C(Cl)OC=O>>CC(=O)C(C)=C=C(Cl)OC=O  62.0 ± 0.8  -8.3 ± 0.8
C=C(N)C(CF)NCN>>C=C(N)C([CH-]F)[NH2+]CN  68.0 ± 0.6  62.0 ± 0.6
COc1ccc(NC(=O)NCC#N)cc1>>COc1ccc([NH2+]/C([O-])=N/CC#N)cc1  48.3 ± 1.1  29.8 ± 1.1
C#CCNC(=O)Nc1ccc(C#N)cc1>>C#CC[NH2+]/C([O-])=N/c1ccc(C#N)cc1  47.3 ± 1.1  26.6 ± 1.1
CC(=O)NC(=O)NS(C)(=O)=O>>CC(=O)N/C(O)=N\S(C)(=O)=O  40.5 ± 0.8  7.6 ± 0.8
CONC(=O)NC(C)(C)C>>CON/C(O)=N\C(C)(C)C  48.4 ± 0.7  18.3 ± 0.7
CCNC(=O)NCC#N>>CC/N=C(/O)NCC#N  48.7 ± 0.7  18.1 ± 0.6